Calculated reactions, lowest barriers found (electronic energies, gas phase; relative to separate molecules; ±0.8 kcal/mol)

{
 "reactant": "Nc1ccc(CN=C=O)cc1.S",
 "reactions_kcal_mol": [
  {
   "product": "Nc1ccc(CNC(=O)S)cc1",
   "barrier": 33.8,
   "reaction_energy": -17.5,
   "type": "addition"
  },
  {
   "product": "NC1(S)C=CC(CN=C=O)=CC1",
   "barrier": 48.1,
   "reaction_energy": 14.8,
   "type": "addition"
  }
 ]
}


{
 "reactant": "Cc1ccc(CN=C=O)cc1.S",
 "reactions_kcal_mol": [
  {
   "product": "Cc1ccc(CNC(=O)S)cc1",
   "barrier": 34.1,
   "reaction_energy": -17.1,
   "type": "addition"
  },
  {
   "product": "Cc1ccc(C/N=C(/O)S)cc1",
   "barrier": 38.5,
   "reaction_energy": -1.8,
   "type": "addition"
  },
  {
   "product": "C[C@@]1(S)C=C[C@@H](CN=C=O)C=C1",
   "barrier": 50.3,
   "reaction_energy": 15.4,
   "type": "addition"
  },
  {
   "product": "CC1=CC=C(CN=C=O)CC1S",
   "barrier": 56.1,
   "reaction_energy": 9.9,
   "type": "addition"
  }
 ]
}